Computed barriers and reaction energies (electronic energies, gas phase; reactants and products apart; closed-shell steps only; machine-learned potential)

reactant: CS[C@@:1]1(C)[C@H](N)CC[NH:3][O:2]1
product: CS[C:1]1(C)C(N)CC[NH+:3]1[O-:2]
bonds: broken C1–O2; formed C1–N3
reaction energy: 47 ± 3 kJ/mol
barrier: 228 ± 9 kJ/mol

reactant: C=CC(=O)CCC(=[O:1])[OH:2].[CH:3]#[N:4]
product: C=CC(=O)CCC([O:1][CH:3]=[NH:4])=[O:2]
bonds: broken O2–H5; formed O1–C3, H5–N4
reaction energy: -9 ± 3 kJ/mol
barrier: 103 ± 3 kJ/mol

reactant: O=C(O)CCC(C=[CH2:1])=[O:2].[CH:3]#[N:4]
product: O=C(O)CCC1=C[CH2:1][N:4]=[CH:3][O:2]1
bonds: formed C1–N4, O2–C3
reaction energy: -58 ± 3 kJ/mol
barrier: 122 ± 3 kJ/mol

reactant: C=[CH:1]C(CCC(=O)O)=[O:2].[CH:3]#[N:4]
product: C=[C:1]=C(CCC(=O)O)[O:2][CH:3]=[NH:4]
bonds: broken C1–H5; formed O2–C3, H5–N4
reaction energy: 81 ± 3 kJ/mol
barrier: 227 ± 3 kJ/mol

reactant: C=CC(=O)CCC(=[O:1])[OH:2].[CH:3]#[N:4]
product: C=CC(=O)CCC([O:1][N:4]=[CH2:3])=[O:2]
bonds: broken O2–H5; formed O1–N4, H5–C3
reaction energy: 139 ± 3 kJ/mol
barrier: 293 ± 3 kJ/mol

reactant: CCC([SH:1])[S:2][NH:3][O:4]C
product: CCC1[S:1][S:2]1=[NH:3].C[OH:4]
bonds: broken S1–H5, N3–O4; formed S1–S2, O4–H5
reaction energy: -21 ± 2 kJ/mol
barrier: 116 ± 2 kJ/mol

reactant: CC[CH:1]([SH:2])[S:3]NOC
product: CC[CH:1]=[S:2].CON[SH:3]
bonds: broken C1–S3, S2–H4; formed S3–H4
reaction energy: 97 ± 2 kJ/mol
barrier: 182 ± 2 kJ/mol

reactant: CC[CH:1]([SH:2])[S:3][NH:4]OC
product: CC[CH:1]([S:3][SH:2])[NH:4]OC
bonds: broken C1–S2, S3–N4; formed C1–N4, S2–S3
reaction energy: -47 ± 2 kJ/mol
barrier: 248 ± 2 kJ/mol